Isomers, calculated energies in kcal/mol (gas phase, electronic energies; best shapes found; ±0.4 kcal/mol)

isomer,energy
CSC(C)=S,0.0
CCC(=S)S,2.7
C=C(S)SC,12.4
C=C([S-])[SH+]C,45.1
C=[C-][SH+]SC,71.2

isomer,energy
C/C(=C/C=O)C(C)Br,0.0
C/C(Br)=C(/C)CC=O,2.9
C=C(Br)/C(C)=C/CO,15.0
C/C(Br)=C(/C)C1CO1,24.4